Calculated reactions, lowest barriers found (gas phase, electronic energies; products apart)

Reactions of NC(=S)CCCl

| product | reaction energy (kcal/mol) | barrier (kcal/mol) |
|---|---|---|
| N=C(S)CCCl | 10.8 ± 0.4 | 39.6 ± 0.4 |
| N/C(S)=C\CCl | 15.9 ± 0.4 | 54.4 ± 0.4 |
| C=CC(N)=S.Cl | 18.2 ± 0.4 | 58.8 ± 0.4 |
| [NH3+]/C([S-])=C/CCl | 35.7 ± 0.5 | 74.3 ± 0.4 |
| C=C.NC(=S)Cl | 29.1 ± 0.4 | 78.0 ± 2.0 |
| CCCl.N=C=S | 15.9 ± 0.4 | 91.0 ± 0.5 |